Calculated start, saddle point and product (gas phase, electronic energies; from a machine-learned potential, ±0.6 kcal/mol)

C=CCCC(S)C=C → C[C@@H]1CC=CC[C@H]1S

Start (Å)
C 0.369 1.666 1.812
C 1.328 0.809 1.466
C 1.164 -0.610 1.002
C -0.264 -1.093 0.746
C -0.697 -0.942 -0.715
C -0.589 0.447 -1.245
C 0.167 0.770 -2.294
S -2.424 -1.533 -0.802
H 0.618 2.660 2.152
H -0.682 1.417 1.765
H 2.357 1.142 1.541
H 1.632 -1.253 1.752
H 1.761 -0.746 0.094
H -0.970 -0.571 1.393
H -0.340 -2.150 1.004
H -0.082 -1.605 -1.327
H -1.170 1.207 -0.735
H 0.231 1.787 -2.652
H 0.747 0.019 -2.815
H -2.595 -1.302 -2.108

Saddle point (Å), 47.9 kcal/mol above the start
C -0.109 1.488 1.412
C 1.072 0.817 1.431
C 1.197 -0.511 0.941
C -0.041 -1.267 0.671
C -0.891 -0.829 -0.661
C -0.441 0.447 -1.212
C 0.918 0.414 -1.603
S -2.636 -0.908 -0.184
H -0.147 2.542 1.650
H -1.057 0.987 1.286
H 1.981 1.356 1.670
H 2.122 -1.051 1.082
H 1.432 0.058 -0.537
H -0.744 -1.118 1.493
H 0.152 -2.332 0.581
H -0.682 -1.627 -1.373
H -1.008 1.355 -1.084
H 1.376 1.341 -1.932
H 1.207 -0.442 -2.212
H -3.138 -0.607 -1.386

Product (Å), -20.8 kcal/mol from the start
C -0.010 1.341 0.683
C 1.100 0.617 1.385
C 1.073 -0.715 1.439
C -0.104 -1.469 0.890
C -0.723 -0.844 -0.385
C -0.344 0.629 -0.634
C 0.815 0.722 -1.623
S -2.523 -1.083 -0.219
H 0.258 2.378 0.481
H -0.906 1.360 1.311
H 1.924 1.172 1.813
H 1.864 -1.271 1.923
H 1.698 0.204 -1.249
H -0.871 -1.496 1.673
H 0.154 -2.509 0.692
H -0.401 -1.430 -1.244
H -1.206 1.127 -1.079
H 1.084 1.764 -1.802
H 0.540 0.275 -2.578
H -2.858 -0.655 -1.443

Bond lengths, start to saddle to product (Å; atoms in order): C3–H13 1.09, 1.60, 2.91; C1–C6 3.43, 2.84, 1.53; C7–H13 3.25, 1.24, 1.09


C=C[C@H](CF)C[C@H](N)C=C → C=C[C@@H]1C[C@@H](CF)[C@@H](C)N1

Start (Å)
C 2.051 0.731 1.514
C 1.983 -0.096 0.470
C 1.224 0.197 -0.804
C -0.268 0.441 -0.555
C -0.974 -0.722 0.135
C -2.410 -0.379 0.403
C -2.945 -0.286 1.620
C 1.800 1.399 -1.523
F 3.112 1.151 -1.899
N -0.809 -1.934 -0.675
H 2.618 0.470 2.394
H 1.550 1.691 1.519
H 2.504 -1.043 0.520
H 1.322 -0.662 -1.466
H -0.765 0.633 -1.513
H -0.404 1.337 0.056
H -0.479 -0.905 1.090
H -3.031 -0.206 -0.473
H -3.986 -0.036 1.765
H -2.344 -0.454 2.505
H 1.237 1.616 -2.432
H 1.803 2.280 -0.880
H -1.249 -1.806 -1.580
H -1.287 -2.707 -0.231

Saddle point (Å), 56.1 kcal/mol above the start
C 1.732 -0.423 1.403
C 1.346 -0.622 -0.039
C 0.958 0.548 -0.952
C -0.435 0.980 -0.472
C -1.017 -0.215 0.313
C -2.370 -0.660 -0.133
C -3.403 -0.806 0.694
C 1.951 1.679 -0.926
F 3.142 1.265 -1.511
N -0.008 -1.313 0.186
H 2.780 -0.627 1.606
H 1.460 0.560 1.796
H 2.001 -1.335 -0.536
H 0.887 0.193 -1.984
H -1.077 1.251 -1.310
H -0.377 1.847 0.187
H -1.038 0.022 1.375
H -2.494 -0.852 -1.195
H -4.373 -1.118 0.336
H -3.300 -0.611 1.753
H 1.592 2.540 -1.491
H 2.169 1.968 0.103
H -0.287 -2.038 -0.472
H 0.411 -1.530 1.230

Product (Å), -14.5 kcal/mol from the start
C 1.766 -0.423 1.369
C 1.191 -0.763 0.002
C 0.935 0.472 -0.885
C -0.444 0.965 -0.419
C -1.090 -0.260 0.291
C -2.426 -0.625 -0.266
C -3.544 -0.704 0.453
C 1.977 1.557 -0.827
F 3.216 1.046 -1.203
N -0.134 -1.375 0.159
H 2.771 -0.013 1.281
H 1.143 0.304 1.892
H 1.853 -1.471 -0.495
H 0.863 0.125 -1.919
H -1.054 1.307 -1.254
H -0.353 1.802 0.277
H -1.209 -0.041 1.353
H -2.457 -0.831 -1.332
H -4.488 -0.969 0.001
H -3.537 -0.505 1.517
H 1.741 2.374 -1.508
H 2.079 1.956 0.183
H -0.360 -1.892 -0.685
H 1.806 -1.326 1.975

Changing bonds at start, saddle and product (Å; atoms numbered as listed): N10–H24 1.01, 1.14, 2.66; C1–H24 5.10, 1.73, 1.09; C2–N10 3.53, 1.54, 1.47